Easiest reactions found, calculated (electronic energies, gas phase; reactants and products apart; closed-shell steps only)

**C=C(C)C(C)=N.NN[C@]12C[C@H]1C2**

| product | reaction energy (kcal/mol) | barrier (kcal/mol) |
|---|---|---|
| C=C(C)[C@@](C)(N)N(N)[C@]12C[C@H]1C2 | -14.4 ± 0.8 | 40.6 ± 0.8 |
| CC(=N)[C@@H](C)CN(N)[C@]12C[C@H]1C2 | -16.9 ± 0.8 | 75.1 ± 0.8 |

**CC(=S)/C(=C/P)OCS**

| product | reaction energy (kcal/mol) | barrier (kcal/mol) |
|---|---|---|
| CC1(S)SCO/C1=C\P | -15.1 ± 0.7 | 31.6 ± 0.7 |
| C/C(S)=C1/OCSC1P | -14.4 ± 0.7 | 40.0 ± 0.6 |
| C=S.CC(=S)/C(O)=C/P | 8.1 ± 0.6 | 43.5 ± 0.7 |
| CC(=S)[C@@H]1OCS[C@@H]1P | -13.1 ± 0.6 | 58.2 ± 2.1 |